[R]C1=CC(=O)C=CC1=O with borohydride (addition): computed barriers against R (electronic energies, gas phase; relative to the pair in contact; lowest routes found; from a machine-learned potential, ±0.8 kcal/mol)

R = methylthio: CSC1=CC(=O)C=CC1=O.[BH4-] → [BH3-][OH+]c1ccc([O-])c(SC)c1

barrier, reaction energy (kcal/mol)
- amino  31.4  -11.5
- propynyl  16.3  -29.3
- methoxy  22.3  -22.6
- methylthio  20.6  -26.5
- cyclopropyl  16.3  -27.9